Computed reactions and their energies (gas phase, electronic energies; reactants and products apart; closed-shell steps only; from a machine-learned potential, ±0.02 eV)

From O=C(Cl)[C@@H]1C[C@@]12C[Si@]2(F)P
  F[Si@]1(P)C[C@]23C[C@@H]2[C@]3(Cl)O1   energy change -1.14 eV
  C[C@]1([Si](F)=P)C[C@H]1C(=O)Cl   energy change -0.55 eV
  C[C@]1(C(Cl)=C=O)C[Si@]1(F)P   energy change 0.35 eV

* * *

From CC#COBr.CC1SSC1=S
  C=C=C(OBr)S[C@@H]1SS[C@H]1C   energy change -0.76 eV  (addition)

* * *

From CC1(C)C=C=CCC1(C)N
  C#CC=C(C)C.C=C(C)N   energy change 0.21 eV  (retro-[4+2] cycloaddition)
  CC1(C)C=[C-]C=CC1(C)[NH3+]   energy change 1.51 eV  ([1,3] hydrogen shift)
  CC(=N)CC=C=CC(C)C   energy change -0.76 eV

* * *

From C[C@@H]1N=CN[C@H]1O
  CC(C=O)/N=C\N   energy change 0.33 eV
  CC(C=O)NC=N   energy change 0.36 eV
  CC1C=NC=N1.O   energy change 0.59 eV  (loss of water)
  Cc1c[nH]cn1.O   energy change -0.19 eV  (loss of water)

* * *

From CC(=O)CC(O)C(=O)CO
  CC1(O)CC(O)=C(CO)O1   energy change 0.43 eV
  C[C@@]1(O)C[C@@H](C(=O)CO)O1   energy change 0.67 eV
  CC(=O)C[C@@H]1O[C@]1(O)CO   energy change 0.83 eV
  C/C(O)=C/C(O)C(=O)CO   energy change 0.50 eV
  C=C(O)CC(O)C(=O)CO   energy change 0.64 eV  ([1,3] hydrogen shift)
  CC(=O)C/C(O)=C(\O)CO   energy change 0.45 eV  ([1,3] hydrogen shift)
  CC(C)=O.O=CC(=O)CO   energy change 0.95 eV  (loss of acetone)
  C=O.CC(=O)CC(O)C=O   energy change 1.15 eV  (loss of formaldehyde)

* * *

From C=C=C(C#N)CC(C)NC
  C=C(C#N)C(=C)C(C)NC   energy change -0.53 eV  ([1,3] shift of a group)
  C.C=C=C(C#N)C/C=N/C   energy change 0.62 eV  (loss of methane)
  C/C=N/C.C=C=C(C)C#N   energy change 0.65 eV